Computed reactant, transition state and product (gas phase, electronic energies; ±0.03 eV)

CNSC1(Cl)OCO1 → C=O.CNSC(=O)Cl (retro-[2+2] cycloaddition)

14
reactant, positions in Å
C 1.602 -1.274 1.033
N 0.994 -0.161 1.756
S -0.589 0.208 1.405
C -0.602 0.767 -0.317
Cl 0.835 1.795 -0.663
O -1.816 1.402 -0.595
C -1.960 0.495 -1.692
O -0.765 -0.193 -1.333
H 0.978 -2.154 1.168
H 1.712 -1.082 -0.037
H 2.583 -1.470 1.462
H 1.574 0.666 1.768
H -2.849 -0.125 -1.605
H -1.884 0.995 -2.657

14
transition state, 1.60 eV above the reactant
C 2.121 -0.861 1.309
N 0.855 -0.224 1.658
S -0.552 -0.766 0.975
C -0.714 -0.113 -0.625
Cl 0.706 0.673 -1.320
O -1.911 1.382 -0.475
C -2.283 0.907 -1.617
O -1.578 -0.673 -1.388
H 1.995 -1.937 1.383
H 2.470 -0.612 0.307
H 2.866 -0.551 2.038
H 0.889 0.779 1.761
H -3.344 0.722 -1.799
H -1.706 1.144 -2.516

14
product, -0.76 eV relative to the reactant
C 1.720 -0.624 1.313
N 0.286 -0.436 1.142
S -0.605 -1.616 0.421
C -0.323 -1.584 -1.328
Cl 0.732 -0.248 -1.908
O -1.240 2.019 0.300
C -1.862 2.064 -0.735
O -0.818 -2.349 -2.085
H 1.898 -1.632 1.679
H 2.281 -0.480 0.388
H 2.074 0.084 2.059
H -0.019 0.499 0.900
H -2.660 2.803 -0.886
H -1.649 1.375 -1.563

Changing bonds at start, saddle and product (Å; atoms numbered as listed): C4–O6 1.40, 1.92, 4.06; C7–O8 1.43, 1.74, 4.73